Lowest calculated barriers found (gas phase, electronic energies; relative to separate molecules; products apart, ions in contact; closed-shell steps only; machine-learned potential)

product, barrier, reaction energy (kcal/mol)

# CCC/N=C(/[O-])CC#N
CC#N.CC/C=N\[C-]=O	40.1 ± 0.6	36.8 ± 0.6
CCC1N=C([O-])CC1=N	87.7 ± 0.6	-3.2 ± 0.6
CC1CN=C([O-])CC1=N	96.5 ± 0.6	-0.3 ± 0.6
N=C1CCCN=C([O-])C1	101.2 ± 0.6	5.8 ± 0.6

---

# C/C(BO)=C/N
CC(BO)C=N	59.0 ± 0.4	2.1 ± 0.4

---

# C=COC(=O)F.CS/C(C)=C/S
CS[C@@](C)(C=S)[C@H](C)OC(=O)F	24.9 ± 0.8	-27.5 ± 0.8
C=C(SC)[C@@H](S)[C@@H](C)OC(=O)F	34.3 ± 0.8	-26.5 ± 0.8
C=CO[C@@](O)(F)[C@H](S)C(=C)SC	34.4 ± 0.9	-0.9 ± 0.8
C=CO.CS/C(C)=C/SC(=O)F	44.4 ± 0.8	-0.3 ± 0.8

---

# C=C(CC)C(C)(N)F
C=C(CC)C(C)=N.F	41.5 ± 0.6	12.6 ± 0.6
C=C(N)C(=C)CC.F	43.4 ± 0.6	17.0 ± 0.6
CC[C@@]1(C)N[C@@]1(C)F	78.6 ± 0.6	13.6 ± 0.6
C=C(F)C(=C)CC.N	81.2 ± 0.6	22.1 ± 0.6
C=CCC.CC(=N)F	102.9 ± 0.6	18.6 ± 0.6